[4+2] cycloaddition, calculated (gas phase, electronic energies; relative to separate molecules)

barrier, reaction energy in kJ/mol
C1=CCC=C1.O/C=C/CCO → OCC[C@H]1[C@H](O)[C@@H]2C=C[C@H]1C2: 106 ± 2, -107 ± 2
C=CC(=C)C.CC(=O)/C=C\O → CC1=CCC(C)(/C=C\O)OC1: 149 ± 2, -47 ± 2
C=P.CS(=O)/C=C\O → C[S+]1[CH-]C(O)CPO1: 144 ± 2, -60 ± 2
C=CC=C.O/C=C\C1CC1 → O[C@H]1CC=CC[C@H]1C1CC1: 117 ± 2, -173 ± 2
O/C=C\S.c1ccoc1 → O[C@H]1[C@@H](S)[C@@H]2C=C[C@H]1O2: 119 ± 3, -32 ± 3
O/C=C/S.Oc1ccccc1 → OC1=C[C@H]2C=C[C@@H]1[C@@H](O)[C@@H]2S: 161 ± 3, 15 ± 3
CC#C/C=C/O.c1c[nH]cn1 → CC1=C=C[C@H](O)[C@@H]2NC=N[C@H]12: 164 ± 3, 17 ± 3
CP(C)/C=C/O.c1ccncc1 → CP(C)[C@H]1[C@H](O)[C@H]2C=C[C@@H]1N=C2: 141 ± 4, -2 ± 4
O/C=C/F.Oc1ccccc1 → O[C@H]1[C@@H]2C=C[C@@](O)(C=C2)[C@@H]1F: 157 ± 3, -15 ± 3
N#C/C=C/O.c1ccoc1 → O[C@H]1C=C=N[C@H]2C=CO[C@@H]12: 176 ± 3, 134 ± 3
O/C=C/c1ccc(C(F)(F)F)cc1.c1cc[nH]c1 → O[C@H]1C=C2C=CC(C(F)(F)F)=C[C@H]2[C@@H]2NC=C[C@@H]21: 172 ± 5, 45 ± 5
C/N=C/C(=N)F.CSN=C(F)F → CSN1N(C)C=C(F)NC1(F)F: 142 ± 4, -1 ± 4
C=CC=C.O/C=C/O → O[C@H]1CC=CC[C@@H]1O: 91 ± 2, -205 ± 1
C=CC(=C)C.O/C=C/S → CC1=CC[C@H](S)[C@@H](O)C1: 106 ± 3, -189 ± 3
C#N.O/C=C/Oc1ccccc1 → O/C=C/OC1=C[C@H]2C=C[C@@H]1C=N2: 204 ± 4, 99 ± 4
C=CO.Oc1ccccc1 → O[C@H]1C[C@@]2(O)C=C[C@@H]1C=C2: 164 ± 2, 22 ± 2
C=CC=C.O/C=C\c1cccs1 → C=C[C@H]1C[C@@H]2C=CSC2=C[C@H]1O: 145 ± 4, -67 ± 4
C=C(C)/C=C/O.CC(=O)O → CC1=C[C@H](O)O[C@@](C)(O)C1: 141 ± 2, -48 ± 2
C=P.O/C=C/c1ccncc1 → O[C@H]1C=C2C=CN=C[C@H]2CP1: 63 ± 3, -53 ± 3
C1=CCC=C1.O/C=C\F → O[C@H]1[C@@H](F)[C@H]2C=C[C@@H]1C2: 90 ± 3, -123 ± 3
C=C/C=C/OC.O/C=C/c1ccncc1 → CO[C@H]1C=CC[C@H](O)[C@H]1c1ccncc1: 101 ± 4, -150 ± 4
C#C/C=C/O.C=C/C=C/OC → C=C[C@H]1[C@H](OC)C=C=C[C@H]1O: 137 ± 2, -21 ± 2
CS(=O)(=O)/C=C/O.c1cc[nH]c1 → CS1(=O)=CC(O)C2NC=CC2O1: 191 ± 4, 154 ± 4
C=CC(=C)C.CP(C)/C=C/O → CC1=CC[C@H](P(C)C)[C@@H](O)C1: 112 ± 3, -164 ± 3
C#N.O/C=C\c1cccs1 → O[C@H]1C=N[C@@H]2C=CSC2=C1: 162 ± 3, 6 ± 3